Isomers by computed energy, kcal/mol (gas phase, electronic energies; best shapes found; from a machine-learned potential, ±0.6 kcal/mol)

NC1(F)CCNC1=S < NC1(F)CCN=C1S < C=NC(=S)C(C)(N)F < N=C(F)CCN[C]S < F[C@]12CC[NH2+][C@@]1([S-])N2
0, 12, 28, 51, 57